Computed barriers and reaction energies (electronic energies, gas phase; relative to the pair in contact; products in contact; ±0.6 kcal/mol)

C=C[O-:2].C=[C:1]=C → C=C[O:2][C:1](=C)[CH2-] (addition): formed C1-O2; Ea = 14 kcal/mol, ΔE = +3 kcal/mol

C=C=[CH2:1].[O-]C=[CH2:2] → O=C[CH3:2].[CH2-]C#[CH:1] (hydrogen transfer between molecules): broken C1-H3; formed H3-C2; Ea = 20 kcal/mol, ΔE = +12 kcal/mol

C=C=[CH2:1].C=C[O-:2] → C=[C-][CH2:1][O:2]C=C (addition): formed C1-O2; Ea = 23 kcal/mol, ΔE = +22 kcal/mol

C(=C[CH2:2][Cl:3])=[CH2:1].C=C[O-:4] → C(C=[CH2:2])#[CH:1].C=C[OH:4].[Cl-:3] (loss of chloride): broken C1-H5, C2-Cl3; formed H5-O4; Ea = 5 kcal/mol, ΔE = -14 kcal/mol

C=C[O-:4].C=[C:1]=C[CH2:2][Cl:3] → C=C[O:4][C:1](=C)C=[CH2:2].[Cl-:3] (exchange): broken C2-Cl3; formed C1-O4; Ea = 8 kcal/mol, ΔE = -38 kcal/mol

C=C=C[CH2:1][Cl:2].C=C[O-:3] → C=C=C[CH2:1][O:3]C=C.[Cl-:2] (substitution at carbon): broken C1-Cl2; formed C1-O3; Ea = 9 kcal/mol, ΔE = -22 kcal/mol

C=C=[CH:1]CCl.C=C[O-:2] → C=[C-][CH:1](CCl)[O:2]C=C (addition): formed C1-O2; Ea = 22 kcal/mol, ΔE = +21 kcal/mol